Calculated barriers for different R in [R]CC(=O)OO with hydrazoic acid (addition) (electronic energies, gas phase; relative to separate molecules; lowest routes found; from a machine-learned potential, ±3 kJ/mol)

R = methylthio: CSCC(=O)OO.[N-]=[N+]=N → CSCC(O)(N=[N+]=[N-])OO

barrier, reaction energy (kJ/mol)
carboxy: 137, -17
methylthio: 134, 6
chloro: 130, -7
H: 138, 2
dimethylphosphino: 146, 17